Isomers by computed energy, eV (gas phase, electronic energies; best shapes found; ±0.03 eV)

COC(Cl)C=O < CO/C(Cl)=C/O < CO[C@H]1O[C@@H]1Cl < CC(C=O)OCl
0.00, 0.32, 0.75, 1.32

---

C[C@H]1C[C@H](SN)O[C@@H]1C < C[C@@H](CN)[C@@H](C)OC=S < C[C@@H](O)[C@@H](C)/C=C\SN < C=C[C@@H](C)C[C@@H](O)SN
0.00, 0.14, 0.49, 0.62

---

CC1=CC=P/C(=N\N)C1 < CC1=C=CP/C(=N\N)C1 < CC1=C=CPC(NN)=C1
0.00, 1.61, 2.08

---

C=CCC/N=C(/C)OCC < C=C(CC1CCN1)OCC < CCO[C@]1(C)C[C@@H]2CCN21
0.00, 0.57, 0.92

---

CC(=C=O)C(C)(N)CF < C=C(N)C(F)/C(C)=C/O < C[C@@]1(C=O)[C@@H](F)[C@]1(C)N
0.00, 0.11, 0.25

---

C[C@@H]1[C@H](C)CCC(=N)[C@H]1C < C=C1[C@H](C)[C@H](C)CC[C@H]1N < C=C(C=N)[C@H](C)[C@H](C)CC
0.00, 0.33, 0.96